Addition, calculated (gas phase, no zero-point energy; relative to separate molecules; closed-shell steps only; from a machine-learned potential)

reaction energy, barrier in kcal/mol
C=CNC(C)F.O=C1NN=C1Cl → C=CN([C@H](C)F)[C@@]1(O)NN=C1Cl: -5.5 ± 0.8, 35.1 ± 0.9
Cl.N#Cc1ccc(-c2ccco2)cc1 → N#Cc1ccc(C2(Cl)CC=CO2)cc1: 3.3 ± 1.0, 35.4 ± 1.0
NC1=C(Br)CN1.NC1=CCC=N1 → NC1=N[C@H]([C@H]2NC(N)=C2Br)CC1: -33.0 ± 0.8, 46.8 ± 0.8
C=CC(=C)OC.O=CCF → C=C[C@](C)(OC)[C@@H](F)C=O: -19.0 ± 0.7, 47.7 ± 2.1
OCc1ccco1.c1ccncc1 → C1=CC(OCc2ccco2)CN=C1: 18.1 ± 0.9, 71.1 ± 0.9
C#N.Nc1ccco1 → N=CC1C=C=C(N)O1: 35.8 ± 0.6, 77.0 ± 0.6